Computed reactions and their energies (electronic energies, gas phase; products apart; closed-shell steps only; machine-learned potential, ±0.7 kcal/mol)

C[C@@H]1CC(=N)[C@@H]1C(C)(C)N

| product | reaction energy (kcal/mol) |
|---|---|
| C=CC.CC(C)(N)C=C=N | +29.9 |
| C=CC/C(N)=C/C(C)(C)N | -2.2 |

C=COC(/C=C/[Si](C)(C)C)S(C)=O

| product | reaction energy (kcal/mol) |
|---|---|
| CS(=O)/C=C/C(CC=O)[Si](C)(C)C | -17.7 |
| C=CO[C-](/C=C/[Si](C)(C)C)[S+](C)O | +22.4 |
| C=COC(/C=C/[Si](C)(C)C)[S+]([CH2-])O | +29.1 |
| C#C[Si](C)(C)C.C=CO[CH-][S+](C)O | +58.8 |

C/C=C/N(C=C=O)PC

| product | reaction energy (kcal/mol) |
|---|---|
| CPN1[C@@H]2[C@@H](C)C(=O)[C@@H]21 | +8.1 |
| C/C=C/N=C/C=O.C=P | +21.8 |
| C=P.CC/C=N\C=C=O | +28.5 |
| C#COC(C)/C=N\PC | +29.9 |